Loss of carbon dioxide, calculated (gas phase, no zero-point energy; products apart; closed-shell steps only; from a machine-learned potential, ±0.03 eV)

barrier, reaction energy in eV
CN/N=C(\O)CC(=O)O | C=C(O)NNC.O=C=O | 0.98 | 0.45
COC(C)N(SC)C(=O)O | COC(C)NSC.O=C=O | 1.90 | 0.04
O=C(O)C1(Br)C=CO1 | BrC1=CCO1.O=C=O | 2.36 | -0.44
O=C(O)CCC(=O)NO | CCC(=O)NO.O=C=O | 3.39 | -0.11
N=CC1CN=C(C(=O)O)N1 | N=CC1CN=CN1.O=C=O | 3.48 | -0.15
C[C@](F)(C(=O)O)[C@H]1C[C@H]1F | C[C@@H](F)[C@H]1C[C@H]1F.O=C=O | 3.49 | -0.38